Retro-[4+2] cycloaddition, calculated (gas phase, electronic energies; products apart; closed-shell steps only; ±0.6 kcal/mol)

(barrier, reaction energy; kcal/mol)
CP1OCN=C=C1S>>C/P=C(/S)C#N.C=O  16.2  6.3
NC1=CNN=CC1N>>C#N.N=C/C(N)=C/N  35.6  -0.7
C=CC1=C(F)NNCC1>>C=CC(=C)C(=N)F.C=N  38.2  9.5
NC1=CNN=CC1N>>C#N.N=C/C(N)=C\N  41.0  4.5
CN(C)C1=CCOCC1>>C=CC(=C)N(C)C.C=O  48.7  30.7
N#CC1CCC=CS1>>C=CC#N.C=CC=S  52.0  39.9
C1=CSCCC1>>C=C.C=CC=S  55.0  43.2
CNC1=NOCOC1Br>>C=O.CN/C(=C/Br)N=O  66.2  45.7
CC1=NC(C)CCC1>>C=C.C=C(C)/N=C/C  66.4  46.2
C[C@@H]1CCN=C2CC[C@H]21>>C=CC.C=NC1=CCC1  66.8  48.2
[SiH3]C1C=CCC=C1>>C#C.C=C/C=C\[SiH3]  85.9  60.3
CS(=O)C1C=CCC=C1>>C#C.C=C/C=C\S(C)=O  92.7  64.5